Lowest calculated barriers found (electronic energies, gas phase; products apart; from a machine-learned potential)

Start: FC1=C2OCSC2CSC1
- C=C(F)C1=CSCO1.C=S: Ea = 2.24 ± 0.03 eV   ΔE +1.85 ± 0.03 eV  (retro-[4+2] cycloaddition)
- C=C(F)C1=C(CS)SCO1: Ea = 2.92 ± 0.09 eV   ΔE +0.61 ± 0.03 eV
- FC1CSCC=C1OC=S: Ea = 3.02 ± 0.09 eV   ΔE +0.26 ± 0.03 eV
- C=C(F)[C@H]1OCS[C@@H]1C=S: Ea = 3.05 ± 0.03 eV   ΔE +0.85 ± 0.03 eV
- FC1=C(OCS)C=CSC1: Ea = 3.29 ± 0.03 eV   ΔE +0.67 ± 0.03 eV
- C=C1SCO/C1=C(\F)CS: Ea = 3.38 ± 0.03 eV   ΔE +0.81 ± 0.03 eV
- C1=CSCC2SCOC=12.F: Ea = 3.74 ± 0.03 eV   ΔE +1.78 ± 0.03 eV  (loss of hydrogen fluoride)